Ring closure (ring of 5), calculated barrier and reaction energy (gas phase, no zero-point energy; closed-shell steps only; ±2 kJ/mol)

barrier, reaction energy in kJ/mol
CS(=O)CC=C=CC(N)=O>>C[S+]1CC=C(/C=C(/N)[O-])O1  109  106
C=C=CCCN>>C=C1[CH-]CC[NH2+]1  141  116
C#C/C(C)=C(\N)[O-]>>CC1=C([O-])[NH2+]C=[C-]1  208  183
C=NC1=C(C)C(Br)=CC1>>CC1=C(Br)C2CN=C1C2  333  255